Calculated barriers (electronic energies, gas phase; machine-learned potential)

**CCC(=S)C(=O)CN**
  C=N.CCC(S)=C=O   barrier 40.0 ± 0.6 kcal/mol
  CC/C(S)=C(\[O-])C=[NH2+]   barrier 41.4 ± 2.1 kcal/mol  ([1,4] hydrogen shift)
  CCC1SNCC1=O   barrier 54.9 ± 0.6 kcal/mol
  C/C=C(\S)C(=O)CN   barrier 62.9 ± 0.6 kcal/mol  ([1,3] hydrogen shift)
  CCC(=S)/C(O)=C\N   barrier 71.2 ± 0.6 kcal/mol  ([1,3] hydrogen shift)

* * *

**CN/C=C(/C)C1=NCCO1**
  C/N=C/C(C)=C1\NCCO1   barrier 13.1 ± 0.7 kcal/mol  ([1,5] hydrogen shift)
  C/C=N\C(=O)/C(C)=C\NC   barrier 69.6 ± 0.7 kcal/mol
  C/C(C=N)=C1\OCCN1C   barrier 76.2 ± 2.1 kcal/mol  ([1,5] shift of a group)

* * *

**C=C(O)OC(=C=CO)CC**
  C=C=O.CCC(=O)/C=C/O   barrier 16.9 ± 0.4 kcal/mol  (loss of ketene)
  C=C(O)O.CCC#CC=O   barrier 40.6 ± 0.4 kcal/mol
  C=C(O)O/C(=C/C=O)CC   barrier 47.5 ± 0.4 kcal/mol  ([1,3] hydrogen shift)
  CCC(=C=CO)OC(C)=O   barrier 48.7 ± 0.4 kcal/mol  ([1,3] hydrogen shift)

* * *

**C=C(C)SCOCl**
  C=C(C)SOCCl   barrier 36.3 ± 0.5 kcal/mol
  C=O.CC(=S)CCl   barrier 42.2 ± 2.1 kcal/mol  (loss of formaldehyde)
  C=C(C)SC(O)Cl   barrier 55.6 ± 0.5 kcal/mol